Computed reactions, easiest found (gas phase, electronic energies; reactants and products apart)

{"reactant": "C#CC(N)Br.CC1N=C1C=S", "reactions_kcal_mol": [{"product": "CC1N=C1CSC=C=C(N)Br", "barrier": 21.0, "reaction_energy": -25.6, "error": 0.8, "type": "addition"}, {"product": "C[C@@H]1N=C1[C@H](S)C=C=C(N)Br", "barrier": 21.7, "reaction_energy": -25.9, "error": 0.8, "type": "addition"}]}

* * *

{"reactant": "C=CCC(=O)O.CBC", "reactions_kcal_mol": [{"product": "CB(C)C(C)CC(=O)O", "barrier": 2.6, "reaction_energy": -34.3, "error": 0.6, "type": "addition"}, {"product": "C.C=CCC(=O)OBC", "barrier": 26.1, "reaction_energy": -27.5, "error": 0.6}]}

* * *

{"reactant": "O=C=CC#CN=O", "reactions_kcal_mol": [{"product": "C#C[C]N=O.[C-]#[O+]", "barrier": 14.1, "reaction_energy": -12.8, "error": 0.5, "type": "dissociation"}]}

* * *

{"reactant": "CCO/C(C)=C(/CC)SC", "reactions_kcal_mol": [{"product": "C=C.CCC(SC)C(C)=O", "barrier": 44.5, "reaction_energy": 4.1, "error": 0.7, "type": "loss of ethylene"}]}

* * *

{"reactant": "C[C@@H](O)OC(=S)[C@@H](C)Br", "reactions_kcal_mol": [{"product": "CC(Br)C(=O)S.CC=O", "barrier": 21.3, "reaction_energy": 13.2, "error": 0.6, "type": "loss of acetaldehyde"}, {"product": "C=CO.CC(Br)C(=O)S", "barrier": 42.6, "reaction_energy": 22.4, "error": 0.6}, {"product": "C[C@@H](O)SC(=O)[C@@H](C)Br", "barrier": 42.7, "reaction_energy": -3.7, "error": 0.6, "type": "[1,3] shift of a group"}, {"product": "Br.C=CC(=S)OC(C)O", "barrier": 56.8, "reaction_energy": 19.1, "error": 2.1, "type": "loss of hydrogen bromide"}, {"product": "C[C@@H](Br)[C@]1(S)O[C@H](C)O1", "barrier": 59.1, "reaction_energy": 21.1, "error": 0.6}, {"product": "CC(Br)C(O)=S.CC=O", "barrier": 63.2, "reaction_energy": 15.0, "error": 0.6, "type": "loss of acetaldehyde"}]}

* * *

{"reactant": "NC/C=C\\CO", "reactions_kcal_mol": [{"product": "C=C/C=C/O.N", "barrier": 54.8, "reaction_energy": 4.5, "error": 0.4, "type": "loss of ammonia"}, {"product": "C=C/C=C/N.O", "barrier": 66.2, "reaction_energy": 0.0, "error": 0.5, "type": "loss of water"}, {"product": "C=CC(N)CO", "barrier": 70.6, "reaction_energy": -5.2, "error": 0.5, "type": "[1,3] shift of a group"}, {"product": "C=CC(O)CN", "barrier": 71.5, "reaction_energy": -6.2, "error": 0.6, "type": "[1,3] shift of a group"}, {"product": "NCCC1CO1", "barrier": 71.5, "reaction_energy": 7.9, "error": 0.4}, {"product": "OCCC1CN1", "barrier": 76.8, "reaction_energy": 5.3, "error": 0.4}, {"product": "C=C=CCN.O", "barrier": 77.6, "reaction_energy": 19.8, "error": 0.4, "type": "loss of water"}]}